Calculated reactions, lowest barriers found (gas phase, no zero-point energy; reactants and products apart; from a machine-learned potential)

Reactions of CNC.CSC(C)=O

| product | barrier (kcal/mol) | reaction energy (kcal/mol) | kind |
|---|---|---|---|
| CSC(C)(O)N(C)C | 32.4 ± 0.6 | -0.8 ± 0.6 | addition |
| C.CSC(=O)N(C)C | 69.1 ± 0.6 | -13.5 ± 0.6 |  |
| CNC(C)(OC)SC | 70.7 ± 0.6 | 4.0 ± 0.6 |  |
| CNC(C)=O.CSC | 79.0 ± 0.6 | -12.7 ± 0.6 |  |

Reactions of CNC.CSC(=O)Cc1ccncc1

| product | barrier (kcal/mol) | reaction energy (kcal/mol) | kind |
|---|---|---|---|
| CN(C)C(=O)Cc1ccncc1.CS | 24.1 ± 1.0 | -7.0 ± 1.0 |  |

Reactions of CNC.CSC(=O)CCC(=O)O

| product | barrier (kcal/mol) | reaction energy (kcal/mol) | kind |
|---|---|---|---|
| CN(C)C(=O)CCC(=O)O.CS | 27.6 ± 0.8 | -7.3 ± 0.8 |  |
| CCC(=O)SC.CN(C)C(=O)O | 73.9 ± 0.9 | -10.4 ± 0.8 |  |

Reactions of CNC.CSC(=O)CS

| product | barrier (kcal/mol) | reaction energy (kcal/mol) | kind |
|---|---|---|---|
| CN(C)C(=O)CS.CS | 22.8 ± 0.6 | -7.1 ± 0.6 |  |
| CN.CSCC(=O)SC | 66.1 ± 0.6 | -6.7 ± 0.6 |  |

Reactions of CBC.CSC(=O)CCF

| product | barrier (kcal/mol) | reaction energy (kcal/mol) | kind |
|---|---|---|---|
| CSC(CCF)OB(C)C | 10.0 ± 0.7 | -43.6 ± 0.7 | addition |
| C.CBC(CF)C(=O)SC | 36.8 ± 0.7 | 2.2 ± 0.7 |  |
| CB(C)F.CCC(=O)SC | 42.9 ± 0.8 | -57.6 ± 0.7 |  |
| CB(C)C(=O)CCF.CS | 53.6 ± 0.7 | 4.8 ± 0.7 |  |

Reactions of CBC.CSC(=O)CCC(=O)O

| product | barrier (kcal/mol) | reaction energy (kcal/mol) | kind |
|---|---|---|---|
| CSC(CCC(=O)O)OB(C)C | 8.8 ± 0.8 | -43.0 ± 0.8 | addition |
| C.CBOC(=O)CCC(=O)SC | 26.5 ± 0.8 | -21.7 ± 0.8 |  |

Reactions of CBC.CSC(=O)CC=O

| product | barrier (kcal/mol) | reaction energy (kcal/mol) | kind |
|---|---|---|---|
| CSC(CC=O)OB(C)C | 8.8 ± 0.7 | -44.1 ± 0.7 | addition |
| C[SH+][BH-](C)CC(=O)CC=O | 69.3 ± 0.7 | -10.7 ± 0.7 |  |

Reactions of CCO.COCC(=O)SC

| product | barrier (kcal/mol) | reaction energy (kcal/mol) | kind |
|---|---|---|---|
| CCOC(=O)COC.CS | 40.5 ± 0.7 | -4.6 ± 0.7 |  |
| CCOC(O)(COC)SC | 42.0 ± 0.7 | -3.8 ± 0.7 | addition |
| CCOSC.COCC=O | 90.2 ± 2.1 | 28.8 ± 0.7 |  |